Loss of bromide, calculated barrier and reaction energy (gas phase, no zero-point energy; products in contact; ±0.6 kcal/mol)

(barrier, reaction energy; kcal/mol)
COC(C)([O-])CBr → COC1(C)CO1.[Br-]: 6.5, -10.2
COC(C)([O-])CBr → COC1(O)CC1.[Br-]: 50.6, -11.7
CN(CO)CC(C)(O)Br → CC(=O)C[NH+](C)CO.[Br-]: 34.3, -2.2
COC(C)([O-])CBr → CCC(=O)OC.[Br-]: 24.1, -50.0
C#CCC([O-])(CBr)OC → C#CCC1(OC)CO1.[Br-]: 5.1, -9.3